[3,3] sigmatropic shift, calculated (electronic energies, gas phase; closed-shell steps only; machine-learned potential, ±3 kJ/mol)

barrier in kJ/mol
C#CC(N=C=C)OC=O → N#CCC=C=COC=O: 85
C#CC(OC)SC(=C)CBr → COC=C=CCC(=S)CBr: 102
CCC(Cl)(C=S)OC=S → CC/C(Cl)=C\SSC=O: 103
C=NOCC(=C)CC → C=C(CC)CCN=O: 159
C=C=C(C)NCC(=C)N → C=C(N)CC(=C)C(C)=N: 173
CCC(=C=S)SC(C)=O → CCC#CSOC(C)=S: 231